Loss of ethylene: 12 computed examples (gas phase, no zero-point energy; products apart; closed-shell steps only)

barrier, reaction energy in kcal/mol
CCC(C)(N=O)C1=CB1>>C/C(=N\O)C1=CB1.C=C  46.8 ± 0.7  9.2 ± 0.6
CCC(C)(Br)C(C)=S>>C/C(S)=C(/C)Br.C=C  51.1 ± 0.6  29.3 ± 0.6
CCP(Br)C(CCl)=C(C)C>>C=C.CC(C)/C(CCl)=P/Br  51.4 ± 0.7  31.7 ± 0.7
C=NC(=O)C(=S)N(S)CC>>C=C.C=NC(=O)/C(S)=N\S  55.5 ± 0.7  31.0 ± 0.7
CCN(/C=C/F)C(=O)N=O>>C=C.O=NC(=O)/N=C/CF  62.2 ± 2.1  29.4 ± 2.1
C=C(C#CCN)CC>>C=C.C=C=C=CCN  64.7 ± 0.6  37.9 ± 0.6
CCO/C(Cl)=N/OC>>C=C.CO/N=C(/O)Cl  64.9 ± 0.6  19.0 ± 0.6
CC#CC(=O)/C(C)=N/SCC>>C=C.CC#CC(=O)C(C)N=S  65.5 ± 0.8  52.3 ± 2.1
CCOC(N)(N)S>>C=C.NC(N)(O)S  71.2 ± 0.5  16.0 ± 0.5
C=C=C(CC)C(=N)N(C)C>>C=C.C=C=C=C(N)N(C)C  72.2 ± 2.1  41.9 ± 0.7
CC/N=C(\CCl)OC(=O)OC>>C=C.COC(=O)OC(=N)CCl  72.5 ± 0.8  18.2 ± 0.8
C=NC(=O)C(=S)N(S)CC>>C=C.C=NC(=O)C(=S)NS  74.3 ± 0.7  21.1 ± 0.7